Retro-[4+2] cycloaddition: 12 computed examples (gas phase, electronic energies; closed-shell steps only)

barrier in kcal/mol
- C=C1N=NC(C)N=C1Cl → C=C=C(Cl)/N=C\C.N#N: 26 ± 1
- FCOC1=C=CNC(Cl)O1 → N=CC#COCF.O=CCl: 29 ± 1
- CC1(C)CC=C=NC1F → C=CC#N.CC(C)=CF: 29 ± 1
- CCC1(Cl)C=CNOC1 → C=O.CC/C(Cl)=C\C=N: 31 ± 1
- CC1=C=CCN=C1S → C=CC#CC.N#CS: 33 ± 1
- CNC1(C)CCN=CO1 → C=C(C)NC.C=NC=O: 39 ± 1
- C[C@@]1(O)CC=C=C[C@H]1N → C#C/C=C/N.C=C(C)O: 40 ± 1
- C[C@@H]1C[C@H](C)N=C(Cl)O1 → C/C=N/C(=O)Cl.C=CC: 45 ± 1
- C[C@@H]1COC(Br)=C[C@@H]1Cl → C=CC.O=C(Br)/C=C/Cl: 48 ± 1
- C=CN1CSN=NC1Cl → C=CN=C.S=N/N=C\Cl: 55 ± 1
- C[C@@H]1COC(Br)=C[C@@H]1Cl → C=CC.O=C(Br)/C=C\Cl: 56 ± 1
- CN1N[C@@H](N)SS[C@H]1F → C[N+](=N)C(F)[S-].NC=S: 62 ± 2